Calculated reactions, lowest barriers found (electronic energies, gas phase; reactants and products apart; closed-shell steps only)

**CP(C)C#N.c1cc[nH]c1**
1. CP(C)C1=N[C@H]2C=C[C@@H]1N2; reaction energy 25.3 ± 0.7 kcal/mol, activation energy 36.6 ± 0.7 kcal/mol  ([4+2] cycloaddition)
2. CP(C)C(=N)C1C=CN=C1; reaction energy 15.8 ± 0.7 kcal/mol, activation energy 46.4 ± 0.7 kcal/mol  (addition)
3. CP(C)C(=N)C1C=CC=N1; reaction energy 12.5 ± 0.7 kcal/mol, activation energy 51.6 ± 0.7 kcal/mol  (addition)
4. CP(C)/C=N/C1C=CN=C1; reaction energy 24.6 ± 0.7 kcal/mol, activation energy 64.0 ± 0.7 kcal/mol  (addition)
5. CP(C)C(=N)n1cccc1; reaction energy -4.4 ± 0.7 kcal/mol, activation energy 64.8 ± 0.7 kcal/mol  (addition)

---

**COCOC(C)SC**
1. C=O.COC(C)SC; reaction energy 14.5 ± 0.6 kcal/mol, activation energy 63.2 ± 0.6 kcal/mol  (loss of formaldehyde)
2. C=COCOC.CS; reaction energy 22.4 ± 0.6 kcal/mol, activation energy 63.8 ± 0.6 kcal/mol  (loss of methanethiol)
3. COC.CSC(C)=O; reaction energy -1.8 ± 0.6 kcal/mol, activation energy 73.0 ± 0.6 kcal/mol
4. COCOCCSC; reaction energy 2.9 ± 0.6 kcal/mol, activation energy 95.4 ± 0.6 kcal/mol

---

**C=CO.N#Cc1ccccc1**
1. N=C(CC=O)c1ccccc1; reaction energy -13.5 ± 0.8 kcal/mol, activation energy 25.1 ± 0.8 kcal/mol  (addition)
2. N#CC1=CC=CCC1CC=O; reaction energy 0.7 ± 0.8 kcal/mol, activation energy 44.6 ± 0.8 kcal/mol  (addition)

---

**BO.C[Si](C)(C)C#N**
1. C[Si](C)(C)/C=N/BO; reaction energy -14.5 ± 0.6 kcal/mol, activation energy 24.3 ± 0.6 kcal/mol  (addition)
2. CBO.C[SiH](C)C#N; reaction energy -0.6 ± 0.6 kcal/mol, activation energy 37.5 ± 0.6 kcal/mol
3. C[Si](C)(C#N)CBO.[H][H]; reaction energy -0.5 ± 0.6 kcal/mol, activation energy 40.6 ± 0.6 kcal/mol
4. C[Si](C)(C)C(=N)BO; reaction energy -2.4 ± 0.6 kcal/mol, activation energy 41.7 ± 0.6 kcal/mol  (addition)
5. C[Si](C)(C#N)C[BH2-][OH2+]; reaction energy 19.3 ± 0.6 kcal/mol, activation energy 47.2 ± 0.6 kcal/mol  (addition)
6. BO[Si](C)(C)C#N.C; reaction energy -23.5 ± 0.6 kcal/mol, activation energy 48.8 ± 0.6 kcal/mol
7. BOC(=N)[Si](C)(C)C; reaction energy 9.5 ± 0.6 kcal/mol, activation energy 51.1 ± 0.6 kcal/mol  (addition)
8. BO/N=C/[Si](C)(C)C; reaction energy 41.7 ± 0.6 kcal/mol, activation energy 81.7 ± 0.6 kcal/mol  (addition)

---

**CCC(C)C(=S)C(C)(C)CN**
1. CC[C@H](C)[C@@H]1SNCC1(C)C; reaction energy -0.5 ± 0.8 kcal/mol, activation energy 68.6 ± 0.8 kcal/mol

---

**CS(=O)(=O)C#N.[N-]=[N+]=N**
1. CS(=O)(=O)C(=N)N=[N+]=[N-]; reaction energy -19.2 ± 0.6 kcal/mol, activation energy 23.1 ± 0.6 kcal/mol  (addition)
2. CS(=O)(=O)c1nn[nH]n1; reaction energy -30.2 ± 0.6 kcal/mol, activation energy 26.2 ± 0.7 kcal/mol  ([3+2] cycloaddition)
3. CS(=O)(O)(C#N)N=[N+]=[N-]; reaction energy 34.1 ± 0.7 kcal/mol, activation energy 46.9 ± 0.7 kcal/mol  (addition)

---

**C=CC(=C)C.CC(C)C#N**
1. CC1=CCN=C(C(C)C)C1; reaction energy -21.0 ± 0.7 kcal/mol, activation energy 31.4 ± 0.7 kcal/mol  ([4+2] cycloaddition)
2. C/C=C(/C)CCC(C)C#N; reaction energy -21.6 ± 0.7 kcal/mol, activation energy 58.7 ± 2.1 kcal/mol  (addition)
3. C=C(C)C(C)C(C)(C)C#N; reaction energy -20.7 ± 0.7 kcal/mol, activation energy 81.6 ± 0.8 kcal/mol  (addition)
4. C=C1CCC(C(C)C)=NC1; reaction energy -16.9 ± 0.7 kcal/mol, activation energy 98.1 ± 0.8 kcal/mol

---

**CC(C)C#N.CNC**
1. CC(C)=C=N.CNC; reaction energy 26.8 ± 0.6 kcal/mol, activation energy 45.0 ± 0.6 kcal/mol  (hydrogen shift, carried by another molecule)
2. CC(C)C(=N)N(C)C; reaction energy -11.1 ± 0.6 kcal/mol, activation energy 48.9 ± 0.6 kcal/mol  (addition)
3. CC(C)/C=N/N(C)C; reaction energy 15.9 ± 0.6 kcal/mol, activation energy 67.9 ± 0.6 kcal/mol  (addition)
4. CNCC(=N)C(C)C; reaction energy -7.1 ± 0.6 kcal/mol, activation energy 71.4 ± 0.7 kcal/mol  (addition)
5. CC(C)N(C)C.[C-]#[NH+]; reaction energy 26.5 ± 0.6 kcal/mol, activation energy 81.2 ± 0.6 kcal/mol